Loss of ketene: 15 computed examples (electronic energies, gas phase; products apart; closed-shell steps only)

barrier, reaction energy in eV
- CC(=O)SCC(=O)O → C=C=O.O=C(O)CS: 2.93 ± 0.03, 1.53 ± 0.02
- CSC(=O)COC(C)=O → C=C=O.CSC(=O)CO: 3.29 ± 0.03, 1.66 ± 0.03
- CC(=O)OC(Br)=C=N → C=C=O.N=C(Br)C=O: 2.94 ± 0.02, 0.35 ± 0.03
- CCCSC(C)=O → C=C=O.CCCS: 2.98 ± 0.02, 1.55 ± 0.02
- CC(=O)OCSC(=O)CC(F)F → C=C=O.O=C(CC(F)F)SCO: 3.25 ± 0.04, 1.54 ± 0.04
- C=C(O)CC1=C(N=O)C1 → C=C1CC1N=O.C=C=O: 1.96 ± 0.03, 0.03 ± 0.03
- CC(=O)OCC(=O)SCBr → C=C=O.O=C(CO)SCBr: 3.29 ± 0.03, 1.68 ± 0.03
- O=CCSC(=O)Cc1ccc(Cl)cc1 → C=C=O.O=C(S)Cc1ccc(Cl)cc1: 3.23 ± 0.10, 0.95 ± 0.04
- CC(=O)CC(=O)SCC#N → C=C(O)SCC#N.C=C=O: 2.91 ± 0.03, 1.97 ± 0.03
- CC(=O)SCCc1ccccc1 → C=C=O.SCCc1ccccc1: 2.97 ± 0.04, 1.53 ± 0.04
- CC(=O)OCSC(=O)CC#N → C=C=O.N#CCC(=O)SCO: 3.21 ± 0.03, 1.57 ± 0.03
- CC(=O)OCSC(C)=O → C=C=O.CC(=O)SCO: 3.25 ± 0.03, 1.53 ± 0.03
- CC(=O)SC[N+](=O)[O-] → C=C=O.O=[N+]([O-])CS: 2.82 ± 0.02, 1.48 ± 0.02
- C=C(O)C(F)CN → C=C=O.NCCF: 4.27 ± 0.02, 0.83 ± 0.02
- CC(=O)SCc1ccncc1 → C=C=O.SCc1ccncc1: 2.93 ± 0.03, 1.56 ± 0.03